Calculated reactions, lowest barriers found (gas phase, no zero-point energy; products apart; closed-shell steps only; from a machine-learned potential)

reaction, reaction energy, barrier (kcal/mol)
C=CPC(C)CC(C)C >> CC(C)CC(C)P1CC1  -4.9 ± 0.6  55.6 ± 2.1
C=CPC(C)CC(C)C >> C/C=P/C(C)CC(C)C  -1.5 ± 0.6  59.0 ± 0.6
C=CPC(C)CC(C)C >> C/C=C/C(C)C.C=CP  +25.0 ± 0.6  67.1 ± 0.6
C=CPC(C)CC(C)C >> C/C=P\C(C)CC(C)C  +0.7 ± 0.6  72.3 ± 0.6
C=CPC(C)CC(C)C >> C=C/P=C/C.CC(C)C  +18.4 ± 0.6  87.4 ± 2.1
C=CPC(C)CC(C)C >> C.C=C/P=C/CC(C)C  +16.0 ± 0.6  88.9 ± 2.1
C=CPC(C)CC(C)C >> C.C=C/P=C\CC(C)C  +17.3 ± 0.6  89.1 ± 2.1
N#CCCOCN >> C=N.N#CCCO  +18.2 ± 0.5  54.3 ± 0.5
N#CCCOCN >> C=CC#N.NCO  +16.3 ± 0.5  61.7 ± 0.5
N#CCCOCN >> CN.N#CCC=O  +13.4 ± 0.5  65.4 ± 0.5
N#CCCOCN >> N=C=CCOCN  +26.5 ± 0.5  92.7 ± 0.5
N#CCCOCN >> N=C1CCOC1N  -2.3 ± 0.5  96.4 ± 0.5
N#CCCOCN >> N#CCCOC=N.[H][H]  +21.8 ± 0.5  103.1 ± 0.5
N/C=N\CNCO >> C=O.N/C=N\CN  +17.1 ± 0.5  41.7 ± 0.5
N/C=N\CNCO >> NC1NCNCO1  -7.0 ± 0.5  46.6 ± 0.6
N/C=N\CNCO >> C=NCN.N=CO  +15.6 ± 0.5  53.9 ± 0.5
N/C=N\CNCO >> C=NC/N=C\N.O  +11.4 ± 0.5  58.2 ± 0.5
C=C1OC(=C)N(O)C1O >> C=C(C=O)O/C(C)=N/O  -5.1 ± 0.7  44.2 ± 0.7